Lowest calculated barriers found (electronic energies, gas phase; reactants and products apart; closed-shell steps only; machine-learned potential)

product, barrier, reaction energy (kcal/mol)

# CN/C(Cl)=C(/C)C=N
C/N=C(Cl)/C(C)=C\N	32.2 ± 0.6	-7.3 ± 0.6
CN=C=C(C)C=N.Cl	45.9 ± 0.6	24.0 ± 0.6
CNC1(Cl)NC=C1C	51.8 ± 0.6	21.4 ± 0.6
C/N=C(\Cl)C(C)C=N	63.7 ± 0.6	-0.2 ± 0.6
C/N=C(Cl)/C(C)=C/N	70.2 ± 0.6	-2.7 ± 0.6
CN/C=C(/C)C(=N)Cl	70.9 ± 0.6	-6.6 ± 0.6


# COC[Si@@](C)(Cl)[C@H](C)N
CO[Si@@](C)(CCl)[C@H](C)N	51.2 ± 0.6	-2.6 ± 0.6
CO[Si@@](C)(Cl)C[C@H](C)N	70.3 ± 0.7	-41.8 ± 0.6
C=C[Si](C)(Cl)COC.N	71.0 ± 0.6	15.2 ± 0.6
C.COC[Si](C)(Cl)C=N	81.7 ± 2.1	20.2 ± 0.6


# O[C@@H]1[C@H](O)C=C2C[C@H]21
O=C/C=C1/CC1[CH-][OH2+]	70.3 ± 0.6	52.1 ± 0.4


# C#CC(=N)Br.CC1=C(Cl)C1Cl
C[C@@]12NC(Br)=C=C[C@]1(Cl)[C@H]2Cl	24.2 ± 0.8	-33.0 ± 0.8
C[C@@]12C=C=C(Br)N[C@]1(Cl)[C@H]2Cl	27.5 ± 0.8	-30.8 ± 0.8
C[C@@]12NC(Br)=C=C[C@]1(Cl)[C@@H]2Cl	30.6 ± 0.8	-28.0 ± 0.8


# C/C=C(\C)[C@@H](C)[C@H](C)N
C/C=C(\C)CC.C=CN	60.3 ± 0.7	21.8 ± 0.6
C/C=C(C)/C(C)=C/C.N	72.6 ± 0.6	12.3 ± 0.6
C[C@@H]1[C@@H](C)[C@H](C)N[C@H]1C	78.9 ± 0.6	-12.3 ± 0.6
C.C/C=C(\C)C(C)C=N	86.8 ± 2.1	15.6 ± 0.6
C/C=C(\C)CC.CC=N	98.1 ± 0.6	18.8 ± 0.6


# O=C1SC(=S)C23CP12=N3
C=C1N=PC(=O)SC1=S	8.8 ± 0.7	-19.1 ± 0.6